Easiest reactions found, calculated (electronic energies, gas phase; relative to separate molecules; products in contact)

# CC(=S)OCO.CC/C=C(/C)Br
- C=C(OCO)SC(C)(Br)CCC: energy change -0.7 ± 0.8 kcal/mol, barrier 42.0 ± 0.9 kcal/mol  (addition)
- C=C(Br)[C@@H](CC)[C@@](C)(S)OCO: energy change 0.7 ± 0.9 kcal/mol, barrier 46.2 ± 0.8 kcal/mol  (addition)
- C/C(Br)=C/[C@@H](C)[C@](C)(S)OCO: energy change -5.2 ± 0.8 kcal/mol, barrier 67.5 ± 0.9 kcal/mol  (addition)
- CC/C=C(\Br)CC(C)(S)OCO: energy change -4.1 ± 0.8 kcal/mol, barrier 71.4 ± 0.9 kcal/mol  (addition)
# C=C(C)/C=C(C)/C=C(/C)C=O
- C=C(C)C1OC=C(C)C=C1C: energy change -3.8 ± 0.4 kcal/mol, barrier 23.1 ± 0.4 kcal/mol  (ring closure (ring of 6))
- C=C(C)C/C(C)=C\C(C)=C=O: energy change 3.9 ± 0.4 kcal/mol, barrier 33.0 ± 0.4 kcal/mol  ([1,5] hydrogen shift)
- C=C(C)[C@@H]1C[C@H]1/C=C(/C)C=O: energy change 8.5 ± 0.5 kcal/mol, barrier 73.4 ± 2.0 kcal/mol
# C=C(C)/N=C/Br.N[C@@H]1C[C@]1(N)S
- C=C(C)/N=C/[NH2+][C@@H]1C[C@]1(N)S.[Br-]: energy change -18.1 ± 0.9 kcal/mol, barrier 18.3 ± 0.8 kcal/mol  (substitution at carbon)
- C[C@H](CS[C@@]1(N)C[C@H]1N)/N=C/Br: energy change -21.1 ± 0.8 kcal/mol, barrier 61.9 ± 0.8 kcal/mol  (addition)